Lowest calculated barriers found (gas phase, no zero-point energy; relative to separate molecules; from a machine-learned potential, ±0.5 kcal/mol)

C=C(C)/C=C/O.C=C/C=C/OC
→ CO/C=C/[C@@H]1CCC(C)=C[C@H]1O: barrier 26.1 kcal/mol   reaction energy -37.0 kcal/mol

C=C/C=C\OC.CC(=O)/C=C/O
→ CO/C=C\[C@@H]1COC(C)=C[C@H]1O: barrier 27.9 kcal/mol   reaction energy -19.6 kcal/mol
→ CO/C=C\CCC(C=O)C(C)=O: barrier 32.5 kcal/mol   reaction energy -25.8 kcal/mol
→ COC/C=C/CO/C=C/C(C)=O: barrier 67.2 kcal/mol   reaction energy -8.7 kcal/mol

C=C/C=C/OC.O/C=C\B(O)O
→ CO/C=C/[C@@H](C)[C@H](C=O)B(O)O: barrier 27.3 kcal/mol   reaction energy -21.6 kcal/mol

C=C/C=C\OC.O/C=C/F
→ C=C[C@@H](COC)[C@H](F)C=O: barrier 29.4 kcal/mol   reaction energy -32.0 kcal/mol
→ C=CCC(OC)O/C=C/F: barrier 39.1 kcal/mol   reaction energy -16.7 kcal/mol